Loss of isocyanic acid, calculated (gas phase, electronic energies; products apart; closed-shell steps only; ±0.6 kcal/mol)

(barrier, reaction energy; kcal/mol)
CC(N)N(C)OC#N → C=NC(C)N.N=C=O: 18, -44
CC(N)N(C)OC#N → C/N=C(\C)N.N=C=O: 19, -54
CC(N)N(C)OC#N → C/N=C(/C)N.N=C=O: 22, -56
O=C=NC(O)C=O → N=C=O.O=CC=O: 57, 14